[3,3] sigmatropic shift: 6 computed examples (gas phase, electronic energies; machine-learned potential)

barrier in kcal/mol
- N=CC1CC(=C=O)C1=O → C=C1C(=O)C=CNC1=O: 47 ± 1
- CS(=O)CC(=O)/N=C\F → [CH2-][S+](C)OC(F)N=C=O: 35 ± 1
- CC(=O)CC(=O)/N=C/C(C)C → C=C(C)OC(N=C=O)C(C)C: 27 ± 1
- C=NC(=O)CC(=O)O → C=C(O)OCN=C=O: 34 ± 1
- C=CCC(=O)/N=C\C(N)=O → C=CCC(N=C=O)C(N)=O: 22 ± 1
- N=CC1CC(=C=O)C1=O → C=C1C(=O)O/C1=C/C=N: 50 ± 2